Easiest computed reactions found for Cc1ccco1, by partner (gas phase, electronic energies; relative to separate molecules; machine-learned potential)

formonitrile oxide: CC1=C[C@H]2ON=C[C@H]2O1, barrier 15.2 ± 0.6 kcal/mol, ΔE -31.2 ± 0.6 kcal/mol
hydrogen bromide: CC1(Br)C=CCO1, barrier 17.3 ± 0.5 kcal/mol, ΔE -3.2 ± 0.5 kcal/mol
methyl azide: CC1=C[C@H]2N=NN(C)[C@H]2O1, barrier 24.5 ± 0.7 kcal/mol, ΔE -17.1 ± 0.7 kcal/mol
hydrazoic acid: CC1=C[C@H]2N=NN[C@H]2O1, barrier 27.1 ± 0.6 kcal/mol, ΔE -13.9 ± 0.6 kcal/mol
vinyl alcohol: C[C@]12C=C[C@H](C[C@@H]1O)O2, barrier 28.2 ± 0.4 kcal/mol, ΔE -9.9 ± 0.4 kcal/mol
furan: C[C@]12C=C[C@H](O1)[C@H]1C=CO[C@H]12, barrier 30.4 ± 0.5 kcal/mol, ΔE +2.3 ± 0.5 kcal/mol
hydrogen cyanide: C[C@]12C=C[C@H](C=N1)O2, barrier 31.3 ± 0.6 kcal/mol, ΔE +13.5 ± 0.6 kcal/mol
pyrrole: C[C@]12C=C[C@H](O1)[C@@H]1NC=C[C@@H]12, barrier 36.0 ± 0.8 kcal/mol, ΔE +9.9 ± 0.8 kcal/mol